Loss of propene, calculated (gas phase, no zero-point energy; products apart, ions in contact; closed-shell steps only; ±0.6 kcal/mol)

(reaction energy; kcal/mol)
CS[SiH2]C(C)CN → C=CC.CS[SiH2]N: 0
C=C(ON)N(N)CCC → C/C(=N\N)ON.C=CC: 5
CC(C)CC#[N+][B-](F)(F)F → C=C=[NH+][B-](F)(F)F.C=CC: 49
CC(C)OC#CN → C=CC.NC=C=O: -8
CCCN(C)PC → C=CC.CNPC: 17
CC(C)C(=O)C=S → C=CC.O=C=CS: 29
CC(C)CC#[N+][B-](F)(F)F → C=CC.CC#[N+][B-](F)(F)F: 26
C=C(C)C(N)/C=C\[O-] → C=CC.N=C/C=C\[O-]: 3
C=CCC/C=C/CS → C=C=CCS.C=CC: 35
CCCN1C=CC1C → C=CC.CC1CC=N1: 12
CCC(NNC)C(C)C → C=CC.CCCNNC: 25